Computed reactant, transition state and product (gas phase, electronic energies; ±2 kJ/mol)

CN(C)/C=C\Br.C[O-] → C#CN(C)C.CO.[Br-] (loss of bromide)

19
reactant, positions in Å
C -0.5 -0.4 2.0
C -0.2 -0.2 0.7
N -0.6 -0.9 -0.5
C -1.6 -1.9 -0.5
C -0.4 -0.2 -1.7
Br -1.4 -1.8 2.9
H -0.1 0.3 2.7
H 0.3 0.7 0.4
H -1.5 -2.5 -1.4
H -2.6 -1.5 -0.4
H -1.4 -2.7 0.3
H -0.2 -0.9 -2.5
H -1.4 0.3 -2.0
H 0.3 0.6 -1.6
C 2.3 2.3 0.4
O 1.3 2.0 -0.5
H 2.2 3.3 0.8
H 3.3 2.2 -0.1
H 2.4 1.6 1.3

19
transition state, 12 kJ/mol above the reactant
C -0.4 -0.3 1.8
C -0.2 -0.1 0.5
N -0.5 -0.9 -0.6
C -1.5 -1.9 -0.5
C -0.4 -0.2 -1.8
Br -1.3 -1.8 2.8
H -0.1 0.4 2.6
H 0.5 1.0 0.2
H -1.5 -2.5 -1.5
H -2.5 -1.5 -0.4
H -1.3 -2.6 0.3
H -0.2 -0.9 -2.6
H -1.4 0.3 -2.0
H 0.3 0.5 -1.8
C 2.2 2.2 0.7
O 1.1 2.0 -0.2
H 2.1 3.1 1.2
H 3.2 2.1 0.2
H 2.2 1.4 1.5

19
product, -114 kJ/mol relative to the reactant
C -0.6 2.4 0.8
C -0.7 1.2 0.6
N -0.8 -0.2 0.4
C -1.3 -1.0 1.4
C -1.1 -0.6 -1.0
Br -0.9 -4.3 -0.3
H -0.5 3.4 0.9
H 1.2 1.8 -0.7
H -1.2 -2.0 1.2
H -2.4 -0.8 1.5
H -0.9 -0.7 2.4
H -0.9 -1.7 -1.1
H -2.1 -0.4 -1.2
H -0.4 -0.1 -1.7
C 2.6 0.5 -0.5
O 2.0 1.7 -1.2
H 2.8 0.8 0.5
H 3.5 0.3 -1.1
H 2.0 -0.3 -0.6

Bond lengths, start to saddle to product (Å; atoms in order): C1–Br6 1.93, 2.01, 6.70; C2–H8 1.12, 1.33, 2.35; H8–O16 1.76, 1.27, 0.96